[R]c1ncccn1: calculated barriers for 13 substituents R (gas phase, electronic energies; closed-shell steps only; lowest routes found; ±0.02 eV)

R = isopropyl: CC(C)c1ncccn1 → CC(C)C1=NC=C=CN1

| R | barrier (eV) | reaction energy (eV) |
|---|---|---|
| isopropyl | 5.29 | 2.51 |
| tert-butyl | 5.29 | 2.49 |
| ethyl | 5.29 | 2.53 |
| methyl | 5.30 | 2.54 |
| H | 5.33 | 2.56 |
| carboxy | 5.33 | 2.33 |
| carboxymethyl | 5.36 | 2.44 |
| chloromethyl | 5.36 | 2.49 |
| bromo | 5.36 | 2.60 |
| difluoromethyl | 5.37 | 2.54 |
| chloro | 5.37 | 2.62 |
| fluoro | 5.42 | 2.74 |
| trifluoromethoxy | 5.43 | 2.70 |